Loss of ethylene, calculated (gas phase, electronic energies; products apart; closed-shell steps only)

barrier, reaction energy in kcal/mol
CCNC(F)=C=C(C)CC>>C=C.CC/C(C)=C\C(=N)F  44.9 ± 0.7  -6.9 ± 0.7
CCOC(C)=C=CO[SiH2]C>>C=C.C[SiH2]O/C=C\C(C)=O  47.6 ± 0.7  -6.4 ± 0.7
CCO/C=C\OCO>>C=C.O=CCOCO  47.7 ± 0.3  11.4 ± 0.3
CCOC(=N)C#CC=N>>C=C.N=CC#CC(N)=O  48.5 ± 0.6  7.5 ± 0.6
CCN(O)/C(O)=C/N>>C=C.NC/C(O)=N/O  49.7 ± 0.6  6.9 ± 0.6
CCO/C=C1/CC(=N)C1=S>>C=C.N=C1CC(C=O)C1=S  49.9 ± 0.7  15.7 ± 0.7
C=CC(N)/C(=C\O)CC>>C=C.CC/C(C=O)=C\N  55.3 ± 0.6  8.5 ± 0.6
C/C=C(\OCC)C(N)C#N>>C/C=C(\O)C(N)C#N.C=C  66.7 ± 0.7  16.9 ± 0.7
C=C[C@@]1(N)C[C@H](N=O)[C@H](C)N1>>C=C.C[C@@H]1NC(=N)C[C@@H]1N=O  78.9 ± 0.8  9.7 ± 0.8
CCN(C)BON>>C=C.CNBON  85.5 ± 0.5  21.0 ± 0.5
CCN1CC(=O)N1CC>>C=C.CCN1CC(=O)N1  86.1 ± 0.7  26.6 ± 0.6
CCNC(=N)CP>>C=C.N=C(N)CP  86.3 ± 0.5  21.6 ± 0.5